Calculated reactions (gas phase, electronic energies; relative to the pair in contact; ±0.7 kcal/mol)

CC(=O)[CH:1]1C[CH2:2]1.[O-][N+]([O-])=[CH2:3]>>C/C([O-])=[CH:1]\C[CH2:2][CH2:3][N+](=O)[O-]
broken C1-C2; formed C2-C3
barrier 29.0 kcal/mol

C=[N+]([O-])[O-:3].CC(=O)[CH:1]1C[CH2:2]1>>C=[N+]([O-])[O:3][CH2:2]C/[CH:1]=C(\C)[O-]
broken C1-C2; formed C2-O3
barrier 32.0 kcal/mol

C[C:1](C1CC1)=[O:2].[O-][N+:4](=[CH2:3])[O-:5]>>C[C:1](C1CC1)([O:2][CH2:3][N:4]=O)[O-:5]
broken N4-O5; formed C1-O5, O2-C3
barrier 37.5 kcal/mol

C=[N+]([O-])[O-:3].CC(=O)[CH:1]1C[CH2:2]1>>C=[N+]([O-])[O:3][CH2:2]C/[CH:1]=C(/C)[O-]
broken C1-C2; formed C2-O3
barrier 53.0 kcal/mol

C=[N+]([O-])[O-:4].C[C:1](=O)C1[CH2:2][CH2:3]1>>C=[N+]([O-])[O:4][CH2:2][C@@H]1[C@:1](C)([O-])[CH2:3]1
broken C2-C3; formed C1-C3, C2-O4
barrier 56.7 kcal/mol